Computed activation energies (gas phase, electronic energies; relative to the pair in contact)

O[B:1](O)c1ccco1.[Cl-:2] → O[B-:1](O)(c1ccco1)[Cl:2] (addition): formed B1–Cl2; activation energy 64 ± 3 kJ/mol

OB(O)c1cc[cH:2][o:1]1.[Cl-:3] → OB(O)/C(=C/C=[CH:2]/[Cl:3])[O-:1] (two become one): broken O1–C2; formed C2–Cl3; activation energy 257 ± 3 kJ/mol

OB(O)[c:2]1[cH:1]cc[o:3]1.[Cl-:4] → O[B-](O)=[C:2]=[C:1]=CC=[O:3].[ClH:4] (exchange): broken C1–H5, C2–O3; formed H5–Cl4; activation energy 275 ± 3 kJ/mol

OB(O)c1c[cH:1][cH:3][o:2]1.[Cl-] → OB(O)C(C=[C:1]=[CH2:3])=[O:2].[Cl-] (exchange): broken C1–H4, O2–C3; formed C3–H4; activation energy 357 ± 3 kJ/mol

* * *

[Cl-:3].c1coc([CH:1]2C[CH2:2]2)c1 → c1coc([CH-:1]C[CH2:2][Cl:3])c1 (two become one): broken C1–C2; formed C2–Cl3; activation energy 151 ± 3 kJ/mol

[Cl-:3].c1c[cH:2][o:1]c1C1CC1 → C(/C=[CH:2]/[Cl:3])=C(\C1CC1)[O-:1] (two become one): broken O1–C2; formed C2–Cl3; activation energy 212 ± 3 kJ/mol

[Cl-].c1c[c:1]([CH:3]2CC2)[o:2]c1 → C(/C=C\[OH:2])=[C:1]=[C:3]1CC1.[Cl-] (exchange): broken C1–O2, C3–H4; formed O2–H4; activation energy 316 ± 3 kJ/mol

[Cl-:3].c1coc(C2[CH2:1][CH2:2]2)c1 → c1coc(C([CH2:1][Cl:3])[CH2-:2])c1 (two become one): broken C1–C2; formed C1–Cl3; activation energy 326 ± 9 kJ/mol

* * *

OCc1cc[cH:2][o:1]1.[Cl-:3] → OC/C(=C/C=[CH:2]/[Cl:3])[O-:1] (two become one): broken O1–C2; formed C2–Cl3; activation energy 185 ± 2 kJ/mol

* * *

CC([NH:1]c1ccco1)=[O:2].[Cl-] → C/C(=[N:1]/c1ccco1)[OH:2].[Cl-] (hydrogen shift, carried by another molecule): broken N1–H3; formed O2–H3; activation energy 128 ± 3 kJ/mol

CC(=O)[NH:2][c:1]1ccco1.[Cl-:3] → CC([O-])=[NH:2].c1co[c:1]([Cl:3])c1 (substitution at carbon): broken C1–N2; formed C1–Cl3; activation energy 338 ± 3 kJ/mol

* * *

CC(=O)Cc1cc[cH:2][o:1]1.[Cl-:3] → CC(=O)C/C(=C/C=[CH:2]/[Cl:3])[O-:1] (two become one): broken O1–C2; formed C2–Cl3; activation energy 187 ± 3 kJ/mol

O=C(Cc1occ[cH:1]1)[CH3:2].[Cl-:3] → [ClH:3].[O-]C(Cc1occ[cH:1]1)=[CH2:2] (exchange): broken C1–H4, C2–H5; formed C1–H5, H4–Cl3; activation energy 253 ± 3 kJ/mol

C[C:3](=O)[CH2:2][c:1]1ccco1.[Cl-:4] → C[C:3]([O-])([c:1]1ccco1)[CH2:2][Cl:4] (two become one): broken C1–C2; formed C1–C3, C2–Cl4; activation energy 259 ± 3 kJ/mol

CC(=O)[CH2:2][c:1]1ccco1.[Cl-:3] → CC([O-])=[CH2:2].c1co[c:1]([Cl:3])c1 (substitution at carbon): broken C1–C2; formed C1–Cl3; activation energy 295 ± 3 kJ/mol

CC(=O)C[c:2]1c[cH:1]c[o:3]1.[Cl-:4] → CC(=O)C/[C-:2]=C/[CH:1](C=[O:3])[Cl:4] (two become one): broken C2–O3; formed C1–Cl4; activation energy 348 ± 9 kJ/mol

* * *

[Cl-:3].c1coc([CH:1]2CC[CH2:2]2)c1 → c1coc([CH-:1]CC[CH2:2][Cl:3])c1 (two become one): broken C1–C2; formed C2–Cl3; activation energy 208 ± 3 kJ/mol

[Cl-:3].c1c[cH:2][o:1]c1C1CCC1 → C(/C=[CH:2]/[Cl:3])=C(\C1CCC1)[O-:1] (two become one): broken O1–C2; formed C2–Cl3; activation energy 217 ± 3 kJ/mol

[Cl-:3].c1coc(C2C[CH2:1][CH2:2]2)c1 → c1coc(C(C[CH2:1][Cl:3])[CH2-:2])c1 (two become one): broken C1–C2; formed C1–Cl3; activation energy 330 ± 10 kJ/mol

[Cl-:3].c1co[c:1]([CH:2]2CCC2)c1 → C1C[CH:2]([Cl:3])C1.c1co[c-:1]c1 (substitution at carbon): broken C1–C2; formed C2–Cl3; activation energy 348 ± 3 kJ/mol

[Cl-:3].c1coc(C2C[CH2:2][CH2:1]2)c1 → c1coc(C(C[CH2-:2])[CH2:1][Cl:3])c1 (two become one): broken C1–C2; formed C1–Cl3; activation energy 349 ± 9 kJ/mol